Isomers, calculated energies in kcal/mol (gas phase, no zero-point energy; best shapes found; from a machine-learned potential)

O=C(Cl)CSCO  0.0
OCOC(=S)CCl  7.2 ± 0.5
OCOC1(Cl)CS1  22.4 ± 0.5

O=C1C=CCO1  0.0
Oc1ccco1  12.8 ± 0.2
O=C=CCC=O  23.7 ± 0.2
O=C=C/C=C\O  29.0 ± 0.2
C=CC1OC1=O  37.1 ± 0.2
OC1=C=CCO1  61.0 ± 0.2

CCC(O)(/C=N/C)OC  0.0
CC[C@]1(OC)O[C@@H]1NC  17.4 ± 0.6
CCC(O)([C]NC)OC  33.3 ± 0.6

C=C([SiH2]C)[C@H]1O[Si@H]1C  0.0
C[SiH2]/C(C)=C1\O[SiH]1C  0.1 ± 0.6
C=C([SiH2]C)C(=O)[SiH2]C  3.7 ± 0.6
C[SiH2]C1=C([SiH2]C)OC1  23.3 ± 0.6
C=C([SiH2]C)/C(O)=[SiH]/C  31.7 ± 0.6